Lowest calculated barriers found (electronic energies, gas phase; reactants and products apart; closed-shell steps only; machine-learned potential)

CC#CC1=C(C(=O)O)CO1
* CC1=C=C2OCC2=C(O)O1, Ea = 35.2 ± 0.5 kcal/mol   ΔE = 33.7 ± 0.4 kcal/mol
* CC#CC(=O)C(=C=O)CO, Ea = 48.7 ± 0.4 kcal/mol   ΔE = -3.7 ± 0.4 kcal/mol
* CC(O)=C=C1OCC1=C=O, Ea = 59.0 ± 0.4 kcal/mol   ΔE = 26.3 ± 0.4 kcal/mol
* CC#CC1=CCO1.O=C=O, Ea = 60.0 ± 0.4 kcal/mol   ΔE = -0.2 ± 0.4 kcal/mol
* C=C=C=C1OCC1C(=O)O, Ea = 67.8 ± 0.4 kcal/mol   ΔE = 10.8 ± 0.4 kcal/mol
* C=C=C=C=C(CO)C(=O)O, Ea = 78.4 ± 0.4 kcal/mol   ΔE = 8.2 ± 0.5 kcal/mol
* CC1=C=C=C(C(=O)O)CO1, Ea = 86.3 ± 0.4 kcal/mol   ΔE = 28.4 ± 0.4 kcal/mol
* CC=C=C1OC=C1C(=O)O, Ea = 89.7 ± 0.4 kcal/mol   ΔE = 8.2 ± 0.4 kcal/mol

CNCC(=O)C(C)N
* CNC[C@]1(O)N[C@@H]1C, Ea = 60.8 ± 0.6 kcal/mol   ΔE = 17.4 ± 0.6 kcal/mol
* CC=N.CNCC=O, Ea = 91.4 ± 0.6 kcal/mol   ΔE = 24.9 ± 0.6 kcal/mol

CC(F)CC=N.CC1=C(O)NN1
* C[C@H](F)C[C@@H](N)[C@]1(C)NNC1=O, Ea = 4.2 ± 0.8 kcal/mol   ΔE = -50.1 ± 0.8 kcal/mol

CCNC(CO)C(C)(C)O
* CCNC(CO)=C(C)C.O, Ea = 76.7 ± 0.7 kcal/mol   ΔE = 13.6 ± 0.7 kcal/mol
* CC(C)=O.CCNCCO, Ea = 86.8 ± 0.7 kcal/mol   ΔE = 12.1 ± 0.7 kcal/mol
* C.CCNC(CO)C(C)=O, Ea = 87.4 ± 0.7 kcal/mol   ΔE = 6.7 ± 0.7 kcal/mol
* CCN[C@H]1CC[C@]1(C)O.O, Ea = 101.1 ± 0.7 kcal/mol   ΔE = 14.8 ± 0.7 kcal/mol

C=C=C(F)F.C[C@H]1P2C[C@@]12O
* C[C@H]1P2C[C@@]12OCC=C(F)F, Ea = 42.0 ± 0.8 kcal/mol   ΔE = -35.0 ± 0.8 kcal/mol
* CC(O[C@@]12CP1[C@@H]2C)=C(F)F, Ea = 49.3 ± 0.8 kcal/mol   ΔE = -34.0 ± 0.8 kcal/mol
* C=C(O[C@@]12CP1[C@@H]2C)C(F)F, Ea = 53.6 ± 0.8 kcal/mol   ΔE = -40.8 ± 0.8 kcal/mol

CC1(CCl)CCNC1
* CC1(Cl)CCCNC1, Ea = 62.9 ± 0.6 kcal/mol   ΔE = -8.2 ± 0.6 kcal/mol
* CC1(Cl)CCNCC1, Ea = 66.2 ± 0.6 kcal/mol   ΔE = -8.0 ± 0.6 kcal/mol
* CCC1(Cl)CCNC1, Ea = 66.3 ± 0.6 kcal/mol   ΔE = -2.0 ± 0.6 kcal/mol
* CC1(C)CC=NC1.Cl, Ea = 70.0 ± 0.6 kcal/mol   ΔE = 7.3 ± 0.6 kcal/mol
* CC1(CCl)[CH-]C[NH2+]C1, Ea = 73.2 ± 0.6 kcal/mol   ΔE = 66.3 ± 0.6 kcal/mol
* CC1(CCl)[CH-][NH+]=CC1.[H][H], Ea = 74.4 ± 0.6 kcal/mol   ΔE = 61.9 ± 0.6 kcal/mol
* CC1(CCl)CC=NC1.[H][H], Ea = 103.7 ± 0.6 kcal/mol   ΔE = 25.2 ± 0.6 kcal/mol
* C=NCCC(C)CCl, Ea = 105.2 ± 0.6 kcal/mol   ΔE = 12.8 ± 0.6 kcal/mol